Retro-[4+2] cycloaddition: 10 computed examples (gas phase, no zero-point energy; products apart; closed-shell steps only)

reaction energy, barrier in kcal/mol
CC1=C=C/C(=C/C=O)ON1>>C#CC(C)=N.O=C=CC=O  -37.6 ± 0.7  3.0 ± 0.7
CC1=NCNNC1=O>>C=NC(C)=C=O.N=N  62.8 ± 0.6  71.6 ± 0.6
C=C1O/C(=N/F)CC=C1N>>C=C=C(N)C=C.O=C=NF  54.1 ± 0.7  63.7 ± 0.7
C[C@@H]1CNN=C(F)[C@@H]1Cl>>C=CC.N=N/C(F)=C/Cl  51.6 ± 0.6  66.0 ± 0.7
CC1=C(Cl)OCCC1=O>>C=C.CC(=C=O)C(=O)Cl  26.8 ± 0.6  52.1 ± 0.6
C[C@@H]1C[C@H](C)C(F)=NO1>>C/C=C(\F)N=O.C=CC  51.0 ± 0.6  65.1 ± 0.6
ClCCC1=NOC=NC1>>C=NC=O.N#CCCCl  -11.6 ± 0.6  27.1 ± 0.6
COC1=NO[C@@](C)(O)C[C@@H]1F>>C=C(C)O.CO/C(=C\F)N=O  60.8 ± 0.8  71.5 ± 0.8
C[C@@H]1C=CC(=O)[C@H](C)O1>>C/C=C/C=C=O.CC=O  31.2 ± 0.4  61.2 ± 0.4
CCN1SCN=C=C1C>>C=S.CC/N=C(\C)C#N  -19.8 ± 0.6  17.4 ± 0.6